Computed reactions, easiest found (electronic energies, gas phase; ±1.9 kJ/mol)

# CC1=C2CC[C@H](O)[C@](C)(O1)O2
* CC(=O)[C@]12CC[C@H](O)[C@@]1(C)O2, barrier 137 kJ/mol; energy change -97 kJ/mol  ([1,3] shift of a group)